Easiest reactions found, calculated (electronic energies, gas phase; relative to separate molecules)

reactant: C=P.COC(=O)/C=C/[SiH3]
product: COC1=CC([SiH3])CPO1
barrier: 76 ± 3 kJ/mol
reaction energy: -107 ± 3 kJ/mol

reactant: C=P.COC(=O)/C=C/[SiH3]
product: COC(=O)C(C=[SiH2])PC
barrier: 94 ± 3 kJ/mol
reaction energy: -42 ± 3 kJ/mol

reactant: C=P.COC(=O)/C=C/[SiH3]
product: C=PC([SiH3])CC(=O)OC
barrier: 95 ± 3 kJ/mol
reaction energy: -114 ± 3 kJ/mol

reactant: C=P.COC(=O)/C=C/[SiH3]
product: COC(=O)C(C=[SiH2])CP
barrier: 103 ± 3 kJ/mol
reaction energy: -22 ± 3 kJ/mol

reactant: C=P.COC(=O)/C=C/[SiH3]
product: C=PO/C(=C\C[SiH3])OC
barrier: 145 ± 9 kJ/mol
reaction energy: -41 ± 3 kJ/mol

reactant: C=P.COC(=O)/C=C/[SiH3]
product: COC(=C=C[SiH3])OPC
barrier: 179 ± 3 kJ/mol
reaction energy: 39 ± 3 kJ/mol


reactant: C#C/C=C\C(=O)OC.C=P
product: COC(=O)C1C=C=CPC1
barrier: 47 ± 3 kJ/mol
reaction energy: -116 ± 3 kJ/mol


reactant: C=CC(=O)OC.C=P
product: COC1=CCPCO1
barrier: 68 ± 2 kJ/mol
reaction energy: -43 ± 2 kJ/mol

reactant: C=CC(=O)OC.C=P
product: COC1=CCCPO1
barrier: 75 ± 2 kJ/mol
reaction energy: -114 ± 2 kJ/mol

reactant: C=CC(=O)OC.C=P
product: C=PCCC(=O)OC
barrier: 100 ± 2 kJ/mol
reaction energy: -113 ± 2 kJ/mol

reactant: C=CC(=O)OC.C=P
product: C=PC(C)C(=O)OC
barrier: 130 ± 2 kJ/mol
reaction energy: -120 ± 2 kJ/mol

reactant: C=CC(=O)OC.C=P
product: C=C=C(OC)OPC
barrier: 181 ± 2 kJ/mol
reaction energy: 41 ± 2 kJ/mol

reactant: C=CC(=O)OC.C=P
product: C=CC(OC)OP=C
barrier: 183 ± 2 kJ/mol
reaction energy: -30 ± 2 kJ/mol

reactant: C=CC(=O)OC.C=P
product: C=C=C(OC)OCP
barrier: 234 ± 2 kJ/mol
reaction energy: 134 ± 2 kJ/mol